Calculated reaction path (gas phase, no zero-point energy; ±9 kJ/mol)

O=NC1=NC1CF → [O-]N=C=[N+]=CCF (ring opening)

Reactant (Å):
O 1.65 1.08 -2.03
N 2.08 0.95 -0.91
C 1.03 0.63 0.04
N 0.96 0.49 1.28
C -0.34 0.35 0.39
C -0.90 -1.03 0.27
F -1.40 -1.22 -1.00
H -1.04 1.16 0.49
H -1.73 -1.18 0.97
H -0.13 -1.78 0.45

Transition state (Å), 123 kJ/mol above it:
O 2.16 1.00 -2.09
N 1.87 0.65 -0.95
C 1.05 0.70 -0.04
N 0.67 0.80 1.21
C -0.54 0.39 0.68
C -0.82 -1.02 0.23
F -1.36 -1.03 -1.04
H -1.40 1.04 0.81
H -1.56 -1.45 0.91
H 0.09 -1.62 0.24

Product (Å), at -106 kJ/mol:
O 3.60 0.24 -0.85
N 2.50 0.46 -0.42
C 1.35 0.47 -0.11
N 0.32 1.09 0.52
C -0.82 0.50 0.55
C -1.15 -0.83 -0.05
F -2.44 -0.77 -0.55
H -1.63 1.02 1.06
H -1.11 -1.63 0.70
H -0.46 -1.07 -0.87

Bond lengths, start to saddle to product (Å; atoms in order): C3–C5 1.44, 1.77, 2.27